Calculated reactions, lowest barriers found (gas phase, electronic energies; reactants and products apart; closed-shell steps only)

Start: Br.C[Si](C)(Cl)CC=O
1. C[Si](C)(Cl)CC(O)Br; barrier 35 ± 2 kJ/mol, energy change -44 ± 2 kJ/mol  (addition)
2. C[Si](C)(Br)CC=O.Cl; barrier 164 ± 2 kJ/mol, energy change 2 ± 2 kJ/mol
3. CC=O.C[Si](C)(Cl)Br; barrier 191 ± 2 kJ/mol, energy change -95 ± 2 kJ/mol

Start: C[Si](C)(Cl)C[SiH3].Cl
1. C[Si](C)(Cl)C[SiH2]Cl.[H][H]; barrier 141 ± 2 kJ/mol, energy change -84 ± 2 kJ/mol
2. C[Si](C)(C)Cl.[SiH3]Cl; barrier 153 ± 2 kJ/mol, energy change -88 ± 2 kJ/mol
3. C.C[Si](Cl)(Cl)C[SiH3]; barrier 154 ± 2 kJ/mol, energy change -107 ± 2 kJ/mol

Start: COc1ccc(C[Si](C)(C)Cl)cc1.Cl
1. COC1=C[C@@H](Cl)[C@H](C[Si](C)(C)Cl)C=C1; barrier 175 ± 4 kJ/mol, energy change 65 ± 4 kJ/mol  (addition)
2. COC1=CCC(Cl)(C[Si](C)(C)Cl)C=C1; barrier 195 ± 4 kJ/mol, energy change 73 ± 4 kJ/mol  (addition)

Start: C[Si](C)(Cl)CC1CC1.Cl
1. C.C[Si](Cl)(Cl)CC1CC1; barrier 190 ± 3 kJ/mol, energy change -109 ± 3 kJ/mol
2. C[Si](C)(Cl)CCCCCl; barrier 217 ± 3 kJ/mol, energy change -102 ± 3 kJ/mol

Start: CC(=O)CC[Si](C)(C)Cl.Cl
1. CC(O)(Cl)CC[Si](C)(C)Cl; barrier 92 ± 3 kJ/mol, energy change -35 ± 3 kJ/mol  (addition)
2. C.CC(=O)CC[Si](C)(Cl)Cl; barrier 200 ± 3 kJ/mol, energy change -109 ± 3 kJ/mol

Start: CC(=O)C[Si](C)(C)Cl.Cl
1. CC(O)(Cl)C[Si](C)(C)Cl; barrier 95 ± 3 kJ/mol, energy change -26 ± 3 kJ/mol  (addition)
2. CC(=O)Cl.C[Si](C)(C)Cl; barrier 237 ± 3 kJ/mol, energy change 2 ± 3 kJ/mol

Start: C[Si](C)(Cl)CC#N.Cl
1. C[Si](C)(Cl)CC(=N)Cl; barrier 145 ± 2 kJ/mol, energy change -13 ± 2 kJ/mol  (addition)
2. CC#N.C[Si](C)(Cl)Cl; barrier 214 ± 2 kJ/mol, energy change -102 ± 2 kJ/mol
3. C[Si](C)(Cl)C/C=N\Cl; barrier 350 ± 2 kJ/mol, energy change 97 ± 2 kJ/mol  (addition)

Start: C[Si](C)(Cl)CCC(=O)O.Cl
1. C[Si](C)(Cl)CCC(=O)Cl.O; barrier 128 ± 3 kJ/mol, energy change 40 ± 3 kJ/mol
2. C.C[Si](Cl)(Cl)CCC(=O)O; barrier 196 ± 3 kJ/mol, energy change -108 ± 3 kJ/mol

Start: C#CC[Si](C)(C)Cl.Cl
1. C=C(Cl)C[Si](C)(C)Cl; barrier 158 ± 2 kJ/mol, energy change -125 ± 2 kJ/mol  (addition)
2. C.C#CC[Si](C)(Cl)Cl; barrier 166 ± 2 kJ/mol, energy change -102 ± 2 kJ/mol
3. C[Si](C)(Cl)C/C=C/Cl; barrier 198 ± 2 kJ/mol, energy change -116 ± 2 kJ/mol  (addition)

Start: C#N.C[Si](C)(Cl)CC(N)=O
1. C=C(N)O/C=N\[Si](C)(C)Cl; barrier 113 ± 3 kJ/mol, energy change 24 ± 3 kJ/mol
2. C[Si](C)(Cl)/C=C(\N)OC=N; barrier 179 ± 3 kJ/mol, energy change 59 ± 3 kJ/mol  (addition)
3. C[Si](C)(Cl)CC(=N)OC=N; barrier 206 ± 3 kJ/mol, energy change 34 ± 3 kJ/mol  (addition)
4. C[Si](C)(Cl)CC(=O)/N=C\N; barrier 236 ± 3 kJ/mol, energy change -46 ± 3 kJ/mol
5. C[Si](C)(Cl)CC(=O)NC=N; barrier 272 ± 3 kJ/mol, energy change -41 ± 3 kJ/mol  (addition)
6. C[Si](C)(Cl)C(C=N)C(N)=O; barrier 356 ± 3 kJ/mol, energy change -49 ± 3 kJ/mol  (addition)

Start: C#N.C[Si](C)(Cl)CCCl
1. C/C=N\[Si](C)(Cl)CCCl; barrier 302 ± 3 kJ/mol, energy change -76 ± 3 kJ/mol

Start: C#N.CC(C)C[Si](C)(C)Cl
1. CC(C)(C=N)C[Si](C)(C)Cl; barrier 378 ± 9 kJ/mol, energy change -42 ± 3 kJ/mol  (addition)
2. CC(C)C[Si](C)(Cl)CC=N; barrier 384 ± 3 kJ/mol, energy change -35 ± 3 kJ/mol  (addition)